Computed reactions, easiest found (electronic energies, gas phase; reactants and products apart; closed-shell steps only)

reaction, barrier, reaction energy (kcal/mol)
SC12C=C=NCB1C2>>C=BC/C(S)=C/C#N,14 ± 1,-45 ± 1
SC12C=C=NCB1C2>>C=C1C=C=NCBS1,15 ± 1,-55 ± 1
SC12C=C=NCB1C2>>[SH+]=C1C=[BH-]CN=C=C1,34 ± 1,-39 ± 1
SC12C=C=NCB1C2>>SC1=C[C]NCB=C1,49 ± 1,-1 ± 1
C[C@@H]1NO[C@H]1S.[OH+]=C1[BH-]2CC21>>CC1N[O+]([BH-]2CC=C2O)C1S,-2 ± 1,-13 ± 1
C[C@@H]1NO[C@H]1S.[OH+]=C1[BH-]2CC21>>C[C@@H]1NO[C@H]1S.[O+]#C[BH-]1CC1,37 ± 1,-17 ± 1
C1=NC=NCN1.COCC(C)=S>>COCC(C)([S-])N1C=NC=[NH+]C1,4 ± 1,-3 ± 1
C1=NC=NCN1.COCC(C)=S>>CO/C=C(\C)SC1NC=NCN1,20 ± 1,-14 ± 1
C1=NC=NCN1.COCC(C)=S>>C=C(COC)SC1N=CNCN1,21 ± 1,-10 ± 1
C1=NC=NCN1.COCC(C)=S>>CO/C=C(\C)SC1N=CNCN1,22 ± 1,-13 ± 1
C1=NC=NCN1.COCC(C)=S>>COC[C@@H](C)S[C@H]1N=C=NCN1,52 ± 1,16 ± 1
N=C/N=N\C(=O)Br>>O=c1[nH]cnn1Br,6 ± 1,-28 ± 1
N=C/N=N\C(=O)Br>>BrC12NC=NN1O2,26 ± 1,25 ± 1
N=C/N=N\C(=O)Br>>N=C/N=N\Br.[C-]#[O+],38 ± 1,5 ± 1
N=C/N=N\C(=O)Br>>OC1(Br)N=CN=N1,39 ± 1,-12 ± 1
CC(=O)O[C@@H](C)[C@@H](C)C#CN>>C=CC(C)C#CN.CC(=O)O,52 ± 1,19 ± 1
CC(=O)O[C@@H](C)[C@@H](C)C#CN>>CC1=C=C(N)[C@](C)(O)O[C@H]1C,62 ± 1,21 ± 1
CC(=O)O[C@@H](C)[C@@H](C)C#CN>>CC(=O)O.C[C@@H]1C(=C=N)[C@@H]1C,70 ± 1,21 ± 1
CC(=O)O[C@@H](C)[C@@H](C)C#CN>>CC(=O)O[C@H]1CC(N)=C[C@@H]1C,72 ± 2,-34 ± 1
CC(=O)O[C@@H](C)[C@@H](C)C#CN>>C=C(O)O[C@@H](C)[C@@H](C)C#CN,74 ± 1,27 ± 1
C=N[SiH2]CCC(CC)OC>>C=N[SiH](CCCCC)OC,73 ± 1,-38 ± 1
C=N[SiH2]CCC(CC)OC>>CC[C@@H](OC)[C@@H]1CN[SiH2]C1,91 ± 1,-16 ± 1